Isomers by computed energy, kJ/mol (gas phase, no zero-point energy; best shapes found; machine-learned potential)

| isomer | energy |
|---|---|
| C=C1CSSNC1=O | 0 |
| C=C1CSSN=C1O | 13 ± 2 |
| C=C(C=S)C(=O)NS | 76 ± 3 |
| CC1=C([O-])N=[S+]SC1 | 162 ± 9 |
| C=C(CS)C(=O)N=S | 175 ± 9 |

| isomer | energy |
|---|---|
| C=CC(=O)CC(O)=S | 0 |
| C=C(O)C(=C)C(=O)S | 21 ± 2 |
| C[C@]12S[C@@]1(O)CC2=O | 58 ± 2 |
| C=C1C(=O)CC1(O)S | 78 ± 2 |
| C=C=C(O)CC(O)=S | 104 ± 2 |

| isomer | energy |
|---|---|
| CC(=O)OCC(O)S | 0 |
| CC(=O)OC(S)CO | 8 ± 2 |
| C[C@]1(O)OC[C@H](S)O1 | 35 ± 2 |
| CC(O)(O)OCC=S | 84 ± 2 |
| C=C(O)OCC(O)S | 117 ± 2 |

| isomer | energy |
|---|---|
| CC(C)N1CNOC1=S | 0 |
| CC(C)N(C=S)CN=O | 104 ± 3 |
| CC(C)[N+]1=C(S)O[N-]C1 | 201 ± 3 |
| CC(C)[NH+]1C[N-]OC1=S | 218 ± 3 |

| isomer | energy |
|---|---|
| CO/C(C)=C(/C=N)C=O | 0 |
| CO/C(C)=C1/C=NOC1 | 84 ± 3 |
| C=C(OC)C1=CNOC1 | 141 ± 3 |
| CO/C(C)=C1/[C]NOC1 | 216 ± 3 |

| isomer | energy |
|---|---|
| O=CO/N=C/CO | 0 |
| O=CO/N=C\CO | 9 ± 2 |
| C1O[C@H]2ON[C@@H]1O2 | 32 ± 2 |
| O=CONC1CO1 | 75 ± 2 |